Calculated start, saddle point and product (gas phase, electronic energies; ±3 kJ/mol)

C=C(CC)/C(=C\N)C(=O)NC → CC/C(C)=C(/C=N)C(=O)NC ([1,5] hydrogen shift)

Reactant (Å):
C 2.0 -0.4 -0.1
C 0.8 0.2 -0.3
C 0.1 0.4 -1.6
C 0.9 -0.2 -2.8
C 0.0 0.6 0.9
C 0.3 1.7 1.5
N 1.4 2.5 1.3
C -1.2 -0.1 1.3
O -2.0 0.3 2.1
N -1.4 -1.4 0.8
C -2.4 -2.2 1.3
H 2.6 -0.7 -1.0
H 2.4 -0.5 0.8
H -0.0 1.4 -1.8
H -0.9 -0.1 -1.6
H 1.1 -1.3 -2.7
H 1.9 0.3 -2.9
H 0.3 -0.0 -3.8
H -0.3 2.1 2.4
H 2.0 2.4 0.5
H 1.4 3.5 1.6
H -0.6 -1.8 0.3
H -2.3 -2.6 2.3
H -2.5 -3.1 0.6
H -3.4 -1.7 1.2

Transition state (Å), 124 kJ/mol above it:
C 2.2 1.0 -0.4
C 0.8 0.5 -0.3
C 0.1 0.2 -1.6
C 0.7 -1.0 -2.3
C 0.1 0.6 0.9
C 0.5 1.5 1.8
N 1.6 2.2 1.8
C -1.2 -0.1 1.1
O -2.1 0.5 1.8
N -1.4 -1.3 0.6
C -2.6 -2.0 0.9
H 2.6 1.2 -1.4
H 2.9 0.5 0.3
H 0.3 1.1 -2.3
H -0.9 0.1 -1.5
H 0.5 -1.9 -1.7
H 1.8 -0.9 -2.5
H 0.2 -1.2 -3.3
H -0.3 1.8 2.5
H 2.1 2.0 0.6
H 1.6 3.0 2.4
H -0.6 -1.8 0.2
H -2.7 -2.3 1.9
H -2.6 -2.9 0.2
H -3.5 -1.4 0.6

Product (Å), at 19 kJ/mol:
C 2.1 1.4 -0.6
C 0.7 0.7 -0.4
C 0.1 0.1 -1.7
C 0.9 -1.1 -2.1
C 0.1 0.7 0.8
C 0.6 1.4 2.0
N 1.8 1.6 2.2
C -1.3 0.1 1.0
O -2.2 0.8 1.4
N -1.4 -1.2 0.7
C -2.7 -1.9 0.9
H 2.2 1.6 -1.7
H 2.9 0.7 -0.3
H 0.1 0.9 -2.4
H -0.9 -0.2 -1.5
H 0.9 -1.9 -1.4
H 2.0 -0.9 -2.3
H 0.5 -1.5 -3.1
H -0.2 1.7 2.7
H 2.1 2.3 -0.1
H 1.9 2.1 3.1
H -0.6 -1.7 0.5
H -2.9 -2.1 1.9
H -2.7 -2.8 0.3
H -3.5 -1.2 0.5

Changing bonds at start, saddle and product (Å; atoms numbered as listed): N7–H20 1.01, 1.32, 2.41; C1–H20 2.81, 1.37, 1.09